Computed reactions and their energies (electronic energies, gas phase; reactants and products apart; machine-learned potential, ±0.7 kcal/mol)

Reactions of C=C(C)CC(CO)C(=C)C
- C=C(C)CC/C(C)=C/CO: reaction energy 2 kcal/mol  ([3,3] sigmatropic shift)


Reactions of CC1C=CPS1.SC1=C2CC2=CO1
- C[C@H]1SPC[C@@H]1[C@]12CC1=COC2=S: reaction energy -43 kcal/mol  (addition)
- CC1=C[C@H]([C@@H]2OC(S)=C3C[C@H]32)PS1: reaction energy -38 kcal/mol  (addition)


Reactions of C=CNCN(O)C=O
- ON1CN[C@H]2C[C@@H]1O2: reaction energy 15 kcal/mol
- CC1NCN(C=O)O1: reaction energy -9 kcal/mol
- C=CN1CN(O)C1O: reaction energy 22 kcal/mol
- C/C=N/CN(O)C=O: reaction energy -3 kcal/mol  ([1,3] hydrogen shift)
- C=CN/C=N\C=O.O: reaction energy -23 kcal/mol  (loss of water)
- C=CN/C=N/C=O.O: reaction energy -29 kcal/mol  (loss of water)
- C=CNCNC(=O)O: reaction energy -55 kcal/mol
- C=CNCN=O.[CH]O: reaction energy 103 kcal/mol


Reactions of N#C[C@H]1OC(=O)CC[C@H]1O
- N=C=COC(=O)CCC=O: reaction energy 35 kcal/mol
- N#C[C@H]1OC(O)=CC[C@H]1O: reaction energy 17 kcal/mol  ([1,3] hydrogen shift)
- N#CC1C=CCC(=O)O1.O: reaction energy 14 kcal/mol  (loss of water)
- N=C1O[C@@H]2CCC(=O)O[C@H]12: reaction energy 8 kcal/mol
- N#C/C=C(/O)CCC(=O)O: reaction energy -13 kcal/mol
- O=C1CCC(O)C=C=NO1: reaction energy 66 kcal/mol  ([3,3] sigmatropic shift)
- N=C=COC(=O)C/C=C/O: reaction energy 43 kcal/mol
- N#CCOC(=O)CCC=O: reaction energy 4 kcal/mol